Computed activation energies (gas phase, no zero-point energy; from a machine-learned potential, ±0.8 kcal/mol)

reactant: C[C@@H]([Si@@H](C)N)[C@@](C)(C=S)CF
product: C=C([Si@@H](C)N)[C@](C)(CF)CS
barrier: 48.8 kcal/mol

reactant: C[C@@H]([Si@@H](C)N)[C@@](C)(C=S)CF
product: C=C(C)C=S.CC[Si](C)(N)F
barrier: 61.6 kcal/mol

reactant: C[C@@H]([Si@@H](C)N)[C@@](C)(C=S)CF
product: C[C@H]1[Si@H](N)C[C@H](S)[C@@]1(C)CF
barrier: 64.8 kcal/mol

reactant: C[C@@H]([Si@@H](C)N)[C@@](C)(C=S)CF
product: CCC(C)(C=S)CF.C[SiH]=N
barrier: 89.8 kcal/mol